Calculated relative energies of isomers, kcal/mol (gas phase, electronic energies; best shapes found; machine-learned potential, ±0.6 kcal/mol)

CC[C@@H](C)[C@H](Cl)CC#N  0
CC[C@H]1CC(=N)C[C@H]1Cl  0
CC[C@@H](C)[C@H](Cl)C=C=N  27

---

CNC(C)(S)C#N  0
CNC1(C)SC1=N  14
C[NH2+]C(C)([S-])C#N  18

---

C/C=C\C1=NC1(F)CF  0
CCC#C/N=C(\F)CF  2
CCC=C=N/C(F)=C/F  2

---

CCC(CC)=NO  0
CCC(CC)=[NH+][O-]  10
C/C=C(\CC)NO  15

---

O=C[C@H]1[C@H](Cl)[C@H](F)C=CP1F  0
O=C(F)[C@@H]1PC=C[C@@H](F)[C@H]1Cl  7
O[C@]1(F)[C@@H]2P=C[C@H]1[C@@H](F)[C@H]2Cl  16

---

C=C(N)P1C(=O)CNC1C  0
C=C(N)PC1CC(=O)CN1  5
C/C(N)=P\C1C=C(O)CN1  14
C=C(N)P1C(=O)CC1NC  16
C=C(N)P1[C@@H]2C[C@@]1(O)CN2  19